Computed reactions, easiest found (gas phase, electronic energies; products apart)

Start: CNC(=O)CSCO

| product | barrier (kJ/mol) | reaction energy (kJ/mol) | kind |
|---|---|---|---|
| CN.O=C1CSCO1 | 171 ± 2 | 76 ± 2 | loss of methylamine |
| C/N=C(/O)CSCO | 195 ± 2 | 67 ± 2 | [1,3] hydrogen shift |
| C=O.CNC(=O)CS | 239 ± 2 | 88 ± 2 | loss of formaldehyde |
| C=O.C=S.CNC=O | 358 ± 2 | 222 ± 2 |  |
| CN=C=O.CSCO | 366 ± 2 | 85 ± 2 |  |

Start: C[C@H]1C[C@H]2CN1O2

| product | barrier (kJ/mol) | reaction energy (kJ/mol) | kind |
|---|---|---|---|
| C=NC(C)CC=O | 121 ± 9 | -184 ± 2 |  |

Start: CC(N)([SiH3])Cl

| product | barrier (kJ/mol) | reaction energy (kJ/mol) | kind |
|---|---|---|---|
| C=C(N)[SiH3].Cl | 120 ± 2 | 78 ± 1 | loss of hydrogen chloride |
| CC(N)=[SiH2].Cl | 158 ± 2 | 155 ± 2 | loss of hydrogen chloride |
| C=C([SiH3])Cl.N | 326 ± 1 | 80 ± 1 | loss of ammonia |